Isomers, calculated energies in kJ/mol (gas phase, no zero-point energy; best shapes found; ±2 kJ/mol)

isomer,energy
O=C1CCCSC1,0
O=CC1CCCS1,19
OCC1=CCCS1,61
C1CSC2(C1)CO2,111
OC[C@@]12C[C@@H]1CS2,167
SCC/C=C1\CO1,221
SCC/C=C1/CO1,222

---

isomer,energy
C=C=CSC(C)=O,0
C#CCSC(C)=O,9
C#CCOC(C)=S,65
CC1OC=C=CS1,123
C#CCOC(=C)S,138

---

isomer,energy
CSC(=O)CF,0
COC(=S)CF,61
COC1(F)CS1,93
COCC(F)=S,100
CO/C(S)=C\F,133
C=C(OC)SF,164

---

isomer,energy
C=C1C[C@@H](C)C[C@H]1C,0
C=CCC(C)C(=C)C,74
C[C@@H]1C[C@]2(C)C[C@]12C,103

---

isomer,energy
C=C1[C@@H](C)SC[C@@]1(C)N,0
C/C=C(/C)C(=N)CCS,49
C=C[C@@]1(C)SC[C@]1(C)N,61
C/C=C(/C)C(C)(N)C=S,88

---

isomer,energy
CCC(=N)C(C)CS,0
C/C=C(\N)C(C)CS,12
CC[C@@]1(N)[C@H](C)[C@@H]1S,51